Loss of hydrogen, calculated (gas phase, no zero-point energy; products apart; closed-shell steps only; machine-learned potential)

(barrier, reaction energy; eV)
CCC1(O)CO1>>CCC(=O)C=O.[H][H]  2.57 ± 0.01  +0.44 ± 0.01
FCC1CCN=C1Br>>FCC1=C(Br)N=CC1.[H][H]  2.93 ± 0.03  +1.54 ± 0.02
CC(C)C(C)(N)[SiH2]O>>CC(C)[C@]1(C)N[Si@H]1O.[H][H]  3.11 ± 0.02  +1.29 ± 0.02
CSCC1CCC(N)=C1N>>CSCC1CCC(=N)C1=N.[H][H]  3.11 ± 0.03  +1.25 ± 0.03
C=C(C)CC(C)C(=C)S>>C=C(C)C/C(C)=C1/CS1.[H][H]  3.35 ± 0.09  +1.63 ± 0.03
CC(C)=CC(C)[SiH3]>>CC1=CC(C)[SiH2]C1.[H][H]  3.43 ± 0.02  +0.49 ± 0.02
F/C=C/C[SiH3]>>FC1=CC[SiH2]1.[H][H]  3.67 ± 0.02  +1.28 ± 0.02
C[SiH2]CN(C)C>>C=[SiH]CN(C)C.[H][H]  3.78 ± 0.02  +2.47 ± 0.02
C/C=C\C[SiH3]>>C/C=C\C=[SiH2].[H][H]  3.92 ± 0.02  +2.19 ± 0.02
[SiH3]/C=C/C[SiH3]>>[H][H].[SiH3]CC1=C[SiH2]1  4.17 ± 0.02  +2.04 ± 0.02